Calculated relative energies of isomers, kJ/mol (electronic energies, gas phase; best shapes found)

isomer,energy
C/N=C(/N=N)C(C)SS,0
C/N=C(/N=[NH2+])C(C)S[S-],23 ± 9
CNC1(N=N)C(C)S1=S,53 ± 3

isomer,energy
C[C@@H](O)[C@@]1(C)OBSN1C,0
C=N[C@](C)(OBS)[C@@H](C)O,23 ± 3
C/C(O)=C(\C)N(C)SBO,58 ± 3
CNSBO/C(C)=C(\C)O,85 ± 3